Easiest reactions found, calculated (electronic energies, gas phase; reactants and products apart; closed-shell steps only; from a machine-learned potential)

COc1nccnn1.CS/C(S)=C\Cl

| product | barrier (kcal/mol) | reaction energy (kcal/mol) |
|---|---|---|
| COC1=NC=CN(C(Cl)C(=S)SC)N1 | 27 ± 1 | -5 ± 1 |
| COC1=NC=CN(S/C(=C/Cl)SC)N1 | 27 ± 2 | 6 ± 1 |
| COC1=N[C@H]([C@@H](Cl)C(=S)SC)CN=N1 | 40 ± 1 | -8 ± 1 |
| COC1=NCC=NN1CS/C(S)=C\Cl | 64 ± 2 | -9 ± 1 |
| COC1=NC=CNN1S/C(=C/Cl)SC | 84 ± 1 | 9 ± 1 |

* * *

CB(N=O)C1(C)CCN1

| product | barrier (kcal/mol) | reaction energy (kcal/mol) |
|---|---|---|
| C=C(C)B(C)N=O.C=N | 61 ± 2 | 12 ± 2 |

* * *

CN1SN1C.O=C1C=CC(O)=NS1

| product | barrier (kcal/mol) | reaction energy (kcal/mol) |
|---|---|---|
| CN1SN1C.O=C1C=CC(=O)SN1 | 16 ± 1 | 3 ± 1 |

* * *

C#CCC1COCN1C#CN

| product | barrier (kcal/mol) | reaction energy (kcal/mol) |
|---|---|---|
| C=C=C.NC#CN1C=COC1 | 61 ± 1 | 25 ± 1 |
| C=C1CC2COC=[N+]2[C-]=C1N | 69 ± 2 | -25 ± 1 |
| C#CCC1COCN1[C]C=N | 70 ± 1 | 8 ± 1 |

* * *

C#CCC(C)S.Cl/C(Br)=C1\CP1

| product | barrier (kcal/mol) | reaction energy (kcal/mol) |
|---|---|---|
| C=C(C[C@H](C)S)[C@](Cl)(Br)C1=PC1 | 26 ± 1 | -35 ± 1 |
| C[C@H](S)C/C=C/[C@](Cl)(Br)C1=PC1 | 27 ± 1 | -37 ± 1 |
| C=C(C[C@H](C)S)[C@@](Cl)(Br)C1=CP1 | 42 ± 1 | -27 ± 1 |

* * *

CN1OCC1(C)C#N

| product | barrier (kcal/mol) | reaction energy (kcal/mol) |
|---|---|---|
| C/N=C(/C)C#N.C=O | 37 ± 2 | -26 ± 1 |
| C/N=C(\C)C#N.C=O | 42 ± 2 | -22 ± 1 |
| C=NOCC(C)=C=N | 49 ± 1 | 10 ± 1 |
| CN(C#N)C1(C)CO1 | 84 ± 1 | -26 ± 1 |

* * *

C=CN(C(C)=N)C(=N)N

| product | barrier (kcal/mol) | reaction energy (kcal/mol) |
|---|---|---|
| C=CN=C(N)N.CC#N | 39 ± 1 | 3 ± 1 |
| C/C=N/C(=N)N.CC#N | 40 ± 1 | 2 ± 1 |
| C/C=N/C(C)=N.N#CN | 43 ± 1 | 15 ± 1 |
| C/C=[N+](/C(C)=N)C(=N)[NH-] | 45 ± 1 | 32 ± 1 |
| C=CN(C(=N)[NH-])C(C)=[NH2+] | 49 ± 1 | 28 ± 1 |
| C=CNC(C)=N.N=C=N | 54 ± 1 | 17 ± 1 |
| C=C[NH+](C(C)=N)C(=N)[NH-] | 55 ± 1 | 41 ± 1 |

* * *

N[C@H]1C(F)[C@@H]1N

| product | barrier (kcal/mol) | reaction energy (kcal/mol) |
|---|---|---|
| F.N=C/C=C/N | 28 ± 1 | -13 ± 1 |
| N=CC(F)CN | 44 ± 1 | -15 ± 1 |
| N/C=C(\F)CN | 59 ± 1 | -16 ± 1 |
| N[C-]1[C@@H]([NH3+])[C@@H]1F | 71 ± 1 | 65 ± 1 |
| F.N=CC1[CH-][NH2+]1 | 73 ± 1 | 57 ± 1 |
| F.NC1=CC1N | 78 ± 1 | 25 ± 1 |

* * *

C#C/N=C(\C)C1CN1

| product | barrier (kcal/mol) | reaction energy (kcal/mol) |
|---|---|---|
| C#C/N=C(\C)[CH-][NH+]=C | 41 ± 1 | 6 ± 1 |
| C=C=NC(=C)C1CN1 | 54 ± 1 | -4 ± 1 |
| C#C/N=C(\C)CC=N | 55 ± 2 | -14 ± 1 |
| C#CN/C(C)=C\C=N | 55 ± 2 | -12 ± 1 |
| C#CN/C(C)=C1\CN1 | 71 ± 1 | 20 ± 1 |
| C=C=N[C@@]1(C)[C@H]2N[C@H]21 | 74 ± 1 | 17 ± 1 |

* * *

C=C(N)CSN=C=NC

| product | barrier (kcal/mol) | reaction energy (kcal/mol) |
|---|---|---|
| C[N-]C1=N[S+]2CC2(N)C1 | 21 ± 1 | 10 ± 1 |
| C=C(N)C=S.CNC#N | 36 ± 1 | 1 ± 1 |
| C=C1CSN/C(=N\C)N1 | 48 ± 1 | -17 ± 1 |
| C=C(N)C=S.CN=C=N | 61 ± 1 | 5 ± 1 |
| CN=C=NS.N=C1CC1 | 71 ± 1 | 47 ± 1 |

* * *

CC(C)=NC#CN

| product | barrier (kcal/mol) | reaction energy (kcal/mol) |
|---|---|---|
| C=C(C)N=C=CN | 49 ± 1 | -2 ± 1 |
| C=C(C)NC#CN | 67 ± 1 | 6 ± 1 |
| CC(C)=N[C]C=N | 71 ± 1 | 9 ± 1 |
| CC(C)N=C=C=N | 82 ± 1 | 10 ± 1 |

* * *

C/N=C(/C)CC(C)([SiH3])C(C)C

| product | barrier (kcal/mol) | reaction energy (kcal/mol) |
|---|---|---|
| C=C(CC(C)([SiH3])C(C)C)NC | 63 ± 1 | 3 ± 1 |